Easiest reactions found, calculated (gas phase, no zero-point energy; reactants and products apart; ±3 kJ/mol)

ClCN=C1CC1.OBCC=S
- OBCC(S)C1(/N=C\Cl)CC1: ΔE -143 kJ/mol   barrier 93 kJ/mol
- OBCCSC1(/N=C\Cl)CC1: ΔE -132 kJ/mol   barrier 95 kJ/mol

CC(=O)CC(O)(O)CCl
- C=C(C)O.O=C(O)CCl: ΔE +68 kJ/mol   barrier 147 kJ/mol
- CC(=O)CC(=O)CCl.O: ΔE +53 kJ/mol   barrier 183 kJ/mol
- C[C@@]1(O)C[C@@](O)(CCl)O1: ΔE +54 kJ/mol   barrier 225 kJ/mol
- CC(=O)/C=C(\O)CCl.O: ΔE +39 kJ/mol   barrier 225 kJ/mol
- C/C(O)=C/C(O)(O)CCl: ΔE +50 kJ/mol   barrier 273 kJ/mol
- C=C(O)CC(O)(O)CCl: ΔE +44 kJ/mol   barrier 304 kJ/mol
- CC(=O)C/C(O)=C\Cl.O: ΔE +88 kJ/mol   barrier 310 kJ/mol
- CC(=O)CC(=O)O.CCl: ΔE +13 kJ/mol   barrier 350 kJ/mol

OC(O)Cc1ccncc1
- O.O=CCc1ccncc1: ΔE +53 kJ/mol   barrier 197 kJ/mol
- C=C1C=CN=CC1.O=CO: ΔE +139 kJ/mol   barrier 241 kJ/mol
- Cc1ccncc1.O=CO: ΔE +6 kJ/mol   barrier 332 kJ/mol
- O[C@@H]1C[C@@]2(C=CN=CC2)O1: ΔE +169 kJ/mol   barrier 338 kJ/mol
- O[C@@H]1CC2=CC=NC[C@@H]2O1: ΔE +107 kJ/mol   barrier 372 kJ/mol

CC1COCOCN1
- C=NC(C)COCO: ΔE +41 kJ/mol   barrier 207 kJ/mol
- C=C(C)NCOCO: ΔE +21 kJ/mol   barrier 330 kJ/mol
- C/C=N/COCOC: ΔE +68 kJ/mol   barrier 433 kJ/mol